Loss of methylamine: 6 computed examples (electronic energies, gas phase; products apart; closed-shell steps only; ±2 kJ/mol)

reaction energy in kJ/mol
CC[C@@](N)(NC)[C@@H]1C[C@@H]1S | CC/C(N)=C1/CC1S.CN | 100
CNCCC(O)C(C)C | C=CC(O)C(C)C.CN | 76
CNC(N)(N)N | CN.N=C(N)N | 26
CCC(O)(NC)PN | CCC(=O)PN.CN | 32
C[C@@H](P)[C@H](N)CN | CC(P)C=N.CN | 79
CC[C@@](N)(NC)[C@@H]1C[C@@H]1S | CCC(=N)[C@@H]1C[C@@H]1S.CN | 48